Lowest calculated barriers found (gas phase, no zero-point energy; reactants and products apart; closed-shell steps only)

Reactant: CC(C)C(C)(CO)NO
Product: CC(C)C(C)(CO)[NH2+][O-]
Barrier: 52 ± 1 kcal/mol
Reaction energy: +16 ± 1 kcal/mol

Reactant: CC(C)C(C)(CO)NO
Product: C/N=C(/CO)C(C)C.O
Barrier: 68 ± 1 kcal/mol
Reaction energy: -20 ± 1 kcal/mol

Reactant: CC(C)C(C)(CO)NO
Product: C=O.CC(C)C(C)NO
Barrier: 95 ± 1 kcal/mol
Reaction energy: +22 ± 1 kcal/mol

Reactant: C[C@]1(N=C=O)OC[C@H]1F
Product: CC1=NC(=O)OCC1F
Barrier: 40 ± 1 kcal/mol
Reaction energy: -14 ± 1 kcal/mol

Reactant: C[C@]1(N=C=O)OC[C@H]1F
Product: C/C(=N/C=O)C(F)C=O
Barrier: 54 ± 1 kcal/mol
Reaction energy: +3 ± 1 kcal/mol

Reactant: C[C@]1(N=C=O)OC[C@H]1F
Product: C=C1OCC1F.N#CO
Barrier: 55 ± 1 kcal/mol
Reaction energy: +47 ± 1 kcal/mol

Reactant: C[C@]1(N=C=O)OC[C@H]1F
Product: C/C(=C/F)N=C=O.C=O
Barrier: 58 ± 1 kcal/mol
Reaction energy: +16 ± 1 kcal/mol

Reactant: C[C@]1(N=C=O)OC[C@H]1F
Product: C=CF.CC(=O)N=C=O
Barrier: 63 ± 1 kcal/mol
Reaction energy: -2 ± 1 kcal/mol

Reactant: C[C@]1(N=C=O)OC[C@H]1F
Product: CC1=NC(=O)C(F)CO1
Barrier: 67 ± 1 kcal/mol
Reaction energy: -14 ± 1 kcal/mol

Reactant: NC(=O)N1C=C=NC1
Product: C=[N+]=C=C/N=C(/N)[O-]
Barrier: 13 ± 2 kcal/mol
Reaction energy: -21 ± 2 kcal/mol

Reactant: NC(=O)N1C=C=NC1
Product: O=C1[NH2+]C2[C-]=NCN12
Barrier: 39 ± 2 kcal/mol
Reaction energy: +25 ± 2 kcal/mol

Reactant: NC(=O)N1C=C=NC1
Product: N=C(O)N1C=C=NC1
Barrier: 49 ± 2 kcal/mol
Reaction energy: +15 ± 2 kcal/mol

Reactant: NC(=O)N1C=C=NC1
Product: N=C=O.[C]1C=NCN1
Barrier: 50 ± 2 kcal/mol
Reaction energy: -15 ± 2 kcal/mol

Reactant: CC(C)=C=C(O)C(N)N
Product: CC(C)=C=C(O)C=N.N
Barrier: 58 ± 1 kcal/mol
Reaction energy: +13 ± 1 kcal/mol

Reactant: CC(C)=C=C(O)C(N)N
Product: CC(C)=C=CO.N=CN
Barrier: 66 ± 1 kcal/mol
Reaction energy: +13 ± 1 kcal/mol

Reactant: CC(C)=C=C(O)C(N)N
Product: C=C(C)C#CC(N)N.O
Barrier: 68 ± 1 kcal/mol
Reaction energy: +15 ± 1 kcal/mol

Reactant: CC(C)=C=C(O)C(N)N
Product: C.CC#CC(=O)C(N)N
Barrier: 80 ± 1 kcal/mol
Reaction energy: +10 ± 1 kcal/mol

Reactant: CB1CC(=O)C1.CN1O[C@H]2C[C@H]21
Product: C/[N+](=C\C1CO1)[B-]1(C)CC(=O)C1
Barrier: 56 ± 2 kcal/mol
Reaction energy: -77 ± 1 kcal/mol

Reactant: C=CC1(C)CSCC=C1Cl
Product: C[C@@H]1[C@@]2(C)CSC=C[C@@]12Cl
Barrier: 50 ± 1 kcal/mol
Reaction energy: +1 ± 1 kcal/mol

Reactant: C=CC1(C)CSCC=C1Cl
Product: [CH2-][S+]1CC=C(C)C(Cl)=CC1
Barrier: 57 ± 1 kcal/mol
Reaction energy: +47 ± 1 kcal/mol

Reactant: C=CC1(C)CSCC=C1Cl
Product: C=C[C@H](Cl)[C@](C)(C=C)C=S
Barrier: 74 ± 1 kcal/mol
Reaction energy: +21 ± 1 kcal/mol